Substituent effects on [R]CN=C=N with hydrogen cyanide (addition), calculated (gas phase, electronic energies; relative to separate molecules; lowest routes found; from a machine-learned potential)

R = trimethylsilyl: C#N.C[Si](C)(C)CN=C=N → C[Si](C)(C)CN(C#N)C=N

| R | barrier (eV) | reaction energy (eV) |
|---|---|---|
| isopropenyl | 1.18 ± 0.03 | -0.76 ± 0.03 |
| amino | 1.23 ± 0.02 | -0.71 ± 0.02 |
| trimethylsilyl | 1.29 ± 0.03 | -0.77 ± 0.03 |
| fluoromethyl | 1.31 ± 0.02 | -0.69 ± 0.02 |
| difluoromethyl | 1.27 ± 0.03 | -0.71 ± 0.03 |
| 4-methylphenyl | 1.21 ± 0.04 | -0.64 ± 0.04 |
| propargyl | 1.31 ± 0.03 | -0.71 ± 0.03 |
| fluoro | 1.20 ± 0.02 | -0.68 ± 0.02 |
| 2-hydroxyethyl | 1.29 ± 0.03 | -0.68 ± 0.03 |
| propynyl | 1.22 ± 0.03 | -0.60 ± 0.03 |
| H | 1.24 ± 0.02 | -0.77 ± 0.02 |
| carbamoyl | 1.26 ± 0.03 | -0.69 ± 0.03 |
| trifluoromethyl | 1.22 ± 0.03 | -0.54 ± 0.03 |
| methoxymethyl | 1.32 ± 0.03 | -0.65 ± 0.03 |
| cyano | 1.25 ± 0.02 | -0.66 ± 0.02 |